Isomers by computed energy, kcal/mol (gas phase, electronic energies; best shapes found)

O=C1CC(=O)C(=S)CO1  0
C=C1OC(=O)OC=C1S  3 ± 1
C=C1OC(=O)OCC1=S  5 ± 1
O=C1OCC2=C(CS2)O1  16 ± 1
C=C(OC=O)C(=S)C=O  18 ± 1
C=C1OC(=O)OSC1=C  21 ± 1
C=C=C1COC(=O)OS1  36 ± 1
S=C1CO[C@@]23OC[C@]12O3  77 ± 1

CC1BSC(=O)COC1  0
CC12[BH2-][S+]1C(=O)COC2  21 ± 1
BSC(=O)CO/C=C/C  24 ± 1
C=C(O)[S+]1[BH2-]C1(C)C=O  30 ± 1
CC12[BH2-][S+]1C(O)=COC2  34 ± 1

CCC1=NCC(=N)C1O  0
CC/C(CO)=N/CC#N  8 ± 1
CCC1(NCC#N)CO1  19 ± 1

CC(=O)N(N)P  0
C/C(=N\N)OP  10 ± 1
C/C(=N\P)ON  28 ± 1
CC1(O)NN1P  30 ± 1
CC(=O)N([NH3+])[PH-]  35 ± 1

C=C=C(O)CC(=N)N(C)C=N  0
C=C1C(O)=CC2N(C)CNN12  5 ± 1
C=C=C(O)/C=C1\NNCN1C  27 ± 1
CC1=C(O)C1C1=NNCN1C  35 ± 1

CCC1=NOCC(Cl)=N1  0
CCC1=[N+]([O-])CC(Cl)=N1  3 ± 2
C/C(Cl)=N\C1(N=O)CC1  32 ± 2
C=C(Cl)/N=C(/CC)N=O  33 ± 2
C=C(Cl)[N-]/C(=C/C)[NH+]=O  58 ± 2
C=C=N/C(CC)=N\OCl  63 ± 2